Calculated reaction energies (gas phase, no zero-point energy; products apart; closed-shell steps only; ±0.5 kcal/mol)

Reactant: c1ccc(OCCCC2CO2)cc1
Product: O=CCCCCOc1ccccc1
Reaction energy: -21.5 kcal/mol


Reactant: CCCCC(F)F
Product: CCC/C=C\F.F
Reaction energy: 21.9 kcal/mol

Reactant: CCCCC(F)F
Product: CCC/C=C/F.F
Reaction energy: 22.4 kcal/mol

Reactant: CCCCC(F)F
Product: C=CF.CCCF
Reaction energy: 33.8 kcal/mol

Reactant: CCCCC(F)F
Product: CC(C)CC(F)F
Reaction energy: -0.8 kcal/mol


Reactant: CCCc1ccc(OC)cc1
Product: C=O.CCCc1ccccc1
Reaction energy: 12.7 kcal/mol